Calculated reaction energies (electronic energies, gas phase; reactants and products apart; closed-shell steps only; from a machine-learned potential)

# C=C1OC[C@H](CO)[C@H]1C
→ C[C@@H]1[C@@H]2CO[C@@]1(C)OC2: ΔE -10.8 ± 0.4 kcal/mol
→ C#CC(C)C(CO)CO: ΔE +28.0 ± 0.4 kcal/mol
→ C=C=C(C)C(CO)CO: ΔE +24.7 ± 0.4 kcal/mol
→ C=C1OCCC1C.C=O: ΔE +19.5 ± 0.4 kcal/mol
# CC[C@H]1C[C@]12CCCS2
→ CC/C(C)=C1/CCCS1: ΔE -12.0 ± 0.6 kcal/mol
→ C=C(CC)C1CCCS1: ΔE -7.3 ± 0.6 kcal/mol
→ CCC1C/C1=C/CCS: ΔE +26.8 ± 0.6 kcal/mol
# CCC(=O)[C@H](C)[C@H](C)SC
→ CC/C(O)=C(\C)C(C)SC: ΔE +9.8 ± 0.7 kcal/mol
→ C/C=C(/O)[C@H](C)[C@H](C)SC: ΔE +12.9 ± 0.7 kcal/mol
→ C/C=C(/C)C(=O)CC.CS: ΔE +22.0 ± 0.7 kcal/mol
# C#C/C(C)=C\F.FC1=C(Br)C1
→ CC1=C=C[C@]2(F)C[C@]2(Br)[C@@H]1F: ΔE -53.0 ± 0.8 kcal/mol
# CN1N=C1N.NC(F)=C=CO
→ CN1NC1=N.N=C(F)/C=C/O: ΔE -30.8 ± 0.8 kcal/mol
→ CN1C(=N)N1C(N)(F)/C=C/O: ΔE -43.6 ± 0.8 kcal/mol
→ CN1C(N)=N/C(=C\O)C1(N)F: ΔE -112.0 ± 0.8 kcal/mol
# CCN(C)C(Cl)=C(C)C
→ C/N=C(\Cl)C(C)C.C=C: ΔE +13.8 ± 0.6 kcal/mol
→ CC/N=C(/Cl)C(C)(C)C: ΔE -3.7 ± 0.6 kcal/mol
→ CCN(C)/C(C)=C(/C)Cl: ΔE +7.0 ± 0.6 kcal/mol
# O[C@]1(Br)C[C@@H]2C=C(OCC2)O1
→ O=C(Br)CC1CCOC(=O)C1: ΔE -77.3 ± 0.8 kcal/mol
→ C=C(O)Br.O=C1C=CCCO1: ΔE -36.4 ± 0.8 kcal/mol
→ Br.O=C1CC2C=C(OCC2)O1: ΔE -1.8 ± 0.8 kcal/mol
# OC1CC12CC2
→ C1=CC12CC2.O: ΔE +38.7 ± 0.2 kcal/mol
→ OCCC1=CC1: ΔE +8.9 ± 0.2 kcal/mol
→ CC(O)C1=CC1: ΔE +7.7 ± 0.2 kcal/mol
→ CCC1=C(O)C1: ΔE +6.1 ± 0.2 kcal/mol